Calculated reaction energies (electronic energies, gas phase; relative to separate molecules; products apart, ions in contact; closed-shell steps only; machine-learned potential)

**CC1=CNN=C=C1**

| product | reaction energy (kcal/mol) |
|---|---|
| C/C(C=N)=C/C#N | -58.7 ± 0.5 |


**NC(S)CCBr**

| product | reaction energy (kcal/mol) |
|---|---|
| [NH3+]C([S-])CCBr | 20.6 ± 0.4 |
| N=CCCBr.S | 17.0 ± 0.4 |
| C=C.[Br-].[NH2+]=CS | 31.8 ± 0.5 |
| C=CC([NH3+])S.[Br-] | 13.7 ± 0.5 |


**CC#CC1=NN1.CCSCC=N**

| product | reaction energy (kcal/mol) |
|---|---|
| C=C=C(C1=NN1)C(N)CSCC | -19.7 ± 0.8 |


**CO/C(C)=N/C(C)=C(\O)F**

| product | reaction energy (kcal/mol) |
|---|---|
| COC(C)/N=C(/C)C(=O)F | -5.7 ± 0.7 |


**[BH3-]O[S+](C)C=N**

| product | reaction energy (kcal/mol) |
|---|---|
| BO[S+](C)[CH-]N | -20.0 ± 0.5 |


**CCN(Br)C1(C)CCC1=O**

| product | reaction energy (kcal/mol) |
|---|---|
| CCN1C(=O)CCC1(C)Br | -61.6 ± 0.7 |
| CC/N=C(\C)CCC(=O)Br | -36.0 ± 0.7 |
| C/C=[NH+]\C1(C)CCC1=O.[Br-] | -17.9 ± 0.7 |
| C=C(C)N(Br)CC.C=C=O | 24.7 ± 0.7 |
| C/C=N/Br.CC1=C(O)CC1 | 24.1 ± 0.7 |


**C=C1NCN(C)C2=C1C2**

| product | reaction energy (kcal/mol) |
|---|---|
| C=C=C1C/C1=N\C.C=N | 30.9 ± 0.7 |
| CC1=NCN(C)C2=C1C2 | -9.2 ± 0.7 |
| C=NC(=C)C1=C(NC)C1 | -2.1 ± 0.6 |
| CC1=C2C[C-]2[N+](C)=CN1 | 18.0 ± 0.6 |


**CN(CN)[C@H](O)[C@H](Cl)CO**

| product | reaction energy (kcal/mol) |
|---|---|
| CNCN.O=CC(Cl)CO | 14.4 ± 0.7 |


**CN/C=C\CF.FC1=NC1Br**

| product | reaction energy (kcal/mol) |
|---|---|
| C/N=C/[C@H](CF)[C@]1(F)N[C@H]1Br | -39.5 ± 0.8 |
| CN[C@H]1N=C(F)[C@H](Br)[C@H]1CF | -71.0 ± 0.8 |
| CNC(CCF)N1C(F)=C1Br | 21.1 ± 0.8 |
| CNCC(CF)N1C(F)=C1Br | 22.5 ± 0.8 |


**C[C@@H](/C=C/Cl)[C@H](C)O**

| product | reaction energy (kcal/mol) |
|---|---|
| C/C=C/CCl.CC=O | 13.2 ± 0.6 |
| C/C=C/CCl.C=CO | 22.5 ± 0.6 |
| C=CC(C)/C=C/Cl.O | 15.9 ± 0.6 |
| C/C=C(C)\C=C\Cl.O | 8.7 ± 0.6 |
| C[C@@H]1[C@H](C)O[C@H]1CCl | 5.2 ± 0.6 |
| C#C[C@H](C)[C@H](C)O.Cl | 29.1 ± 0.6 |
| C[C@H]1C[C@@H](Cl)O[C@H]1C | -13.5 ± 0.6 |
| C[C@H]1C[C@H](Cl)O[C@H]1C | -14.9 ± 0.6 |
| CC/C=C/Cl.CC=O | 14.6 ± 0.6 |
| C.CC(C=O)/C=C/Cl | 12.4 ± 0.6 |


**C/C(=C/ON)CCN(C)N**

| product | reaction energy (kcal/mol) |
|---|---|
| C/N=C/C/C(C)=C\ON.N | -13.4 ± 0.7 |


**C#CON(C#CC)CC**

| product | reaction energy (kcal/mol) |
|---|---|
| CC#CN(C=C=O)CC | -64.0 ± 0.6 |